Addition, calculated (gas phase, electronic energies; relative to separate molecules; closed-shell steps only; ±3 kJ/mol)

reaction energy in kJ/mol
BC.O=C1C=C(C2CC2)C(=O)O1>>CB[C@@H]1C(=O)OC(=O)[C@H]1C1CC1  -125
BC.O=C1C=C(CO)C(=O)O1>>CBC1(CO)CC(=O)OC1=O  -135
C#CC(Br)CC.N#CCC#N>>C=C(N=C=CC#N)C(Br)CC  -75
C/C=N/NC=N.CS/C=C(/N)Cl>>C/C=N/NCNC(SC)C(=N)Cl  -45
O=C1C=C(c2ccccc2)C(=O)O1.O=CO>>O=CO[C@@H]1C(=O)OC(=O)[C@H]1c1ccccc1  -15
NO.O=C1C=C(Cl)C(=O)O1>>O=C1C=C(Cl)C(O)(NO)O1  -34
Cl.O=C1C=C(C2CCC2)C(=O)O1>>O=C1CC(Cl)(C2CCC2)C(=O)O1  -47
F.O=C1C=CC(=O)O1>>O=C1CC(F)C(=O)O1  -26
C1=CCC=C1.O=C1C=C([SiH3])C(=O)O1>>O=C1OC(=O)[C@@H](C2C=CC=C2)[C@@H]1[SiH3]  -99
C=CC(=C)C.O=CC1=CC(=O)OC1=O>>CC(C)=CCC(=O)C1=CC(=O)OC1=O  -125
NN.O=C1C=C([SiH3])C(=O)O1>>NNC1(O)C=C([SiH3])C(=O)O1  -48
CSC1=CC(=O)OC1=O.Nc1ccccc1>>CS[C@@H]1C(=O)OC(=O)[C@H]1[C@@H]1C=CC=CC1=N  23
Br.C=CC1=CC(=O)OC1=O>>C/C=C1\C(=O)OC(=O)C1Br  -54
CC(C)=NCBr.S=CC1C=N1>>C=C(C)N(CBr)SCC1C=N1  -39
C#CC(C)NS.C/C=C/P(C)C>>C#C[C@@H](C)N(S)[C@H](CC)P(C)C  -61